Easiest calculated reactions found for O=C(Cl)Cc1ccc(Cl)cc1, by partner (electronic energies, gas phase; reactants and products apart; machine-learned potential, ±1 kcal/mol)

hydroxylamine: Cl.O=C(Cc1ccc(Cl)cc1)NO, barrier 9.0 kcal/mol, ΔE -11.6 kcal/mol
hydrogen sulfide: Cl.O=C(S)Cc1ccc(Cl)cc1, barrier 27.4 kcal/mol, ΔE -2.8 kcal/mol
cyclopentadiene: O=C(Cl)CC1=CC=C(Cl)[C@@H]2[C@H]1[C@@H]1C=C[C@H]2C1, barrier 30.2 kcal/mol, ΔE 0.6 kcal/mol
methyl vinyl ether: CO[C@@H](C)[C@@H]1C=C(Cl)C=C/C1=C/C(=O)Cl, barrier 32.0 kcal/mol, ΔE 1.8 kcal/mol
hydrogen chloride: OC(Cl)(Cl)Cc1ccc(Cl)cc1, barrier 35.4 kcal/mol, ΔE -0.6 kcal/mol
nitrone: CN(O)Cc1cc(CC(=O)Cl)ccc1Cl, barrier 35.4 kcal/mol, ΔE -21.8 kcal/mol
vinyl alcohol: O=C(Cl)CC1=C[C@@H]2C(Cl)=C[C@H]1C[C@H]2O, barrier 36.2 kcal/mol, ΔE 0.8 kcal/mol
1,3-butadiene: O=C(Cl)CC1=CC=C(Cl)[C@@H]2CC=CC[C@H]12, barrier 36.2 kcal/mol, ΔE -12.2 kcal/mol
hydrogen cyanide: N=CO/C(Cl)=C\c1ccc(Cl)cc1, barrier 42.1 kcal/mol, ΔE 9.8 kcal/mol